Calculated reactions (electronic energies, gas phase; relative to separate molecules; closed-shell steps only)

Reactions of O=C1NOCOC1=O
  O=C1OCON=C1O   Ea = 46 ± 1 kcal/mol
  C=O.O=C1NOC1=O   Ea = 55 ± 1 kcal/mol
  NC(=O)C(=O)OC=O   Ea = 62 ± 2 kcal/mol
  N=C(O)C(=O)OC=O   Ea = 63 ± 2 kcal/mol
  C=O.N=C=O.O=C=O   Ea = 67 ± 2 kcal/mol
  O=CONC(=O)C=O   Ea = 68 ± 1 kcal/mol
  N=C=O.O=CO.[C-]#[O+]   Ea = 81 ± 1 kcal/mol

Reactions of CCCO[C@](C)(Cl)[C@H](C)CC
  C=C(OCCC)C(C)CC.Cl   Ea = 33 ± 1 kcal/mol
  CCCO/C(C)=C(\C)CC.Cl   Ea = 33 ± 1 kcal/mol
  C=CC.CC[C@@H](C)[C@](C)(O)Cl   Ea = 72 ± 1 kcal/mol
  C=C(Cl)C(C)CC.CCCO   Ea = 75 ± 1 kcal/mol
  CCCCC[C@@H](C)[C@](C)(O)Cl   Ea = 97 ± 1 kcal/mol

Reactions of CC(N)(Br)C#CC=O
  CC(=[NH2+])C(Br)=C=C[O-]   Ea = 29 ± 1 kcal/mol
  Br.CC(N)=C=C=C=O   Ea = 34 ± 1 kcal/mol

Reactions of C#CCNC#CCC
  C=C1CN1C#CCC   Ea = 73 ± 2 kcal/mol
  C#CCN1C=C1CC   Ea = 75 ± 1 kcal/mol

Reactions of CC(=O)OC(C)=C=S
  CC1(C=S)CC(=O)O1   Ea = 48 ± 2 kcal/mol
  C=C=C=S.CC(=O)O   Ea = 58 ± 1 kcal/mol
  C=C=O.CC(=O)C=S   Ea = 62 ± 1 kcal/mol
  C=C=O.CC(O)=C=S   Ea = 70 ± 1 kcal/mol
  CC(=S)C1(C)OC1=O   Ea = 72 ± 1 kcal/mol

Reactions of COC(=C=O)C(N)OC=O
  CO/C(=C\N)C(=O)OC=O   Ea = 10 ± 1 kcal/mol
  CO[C@]1(C=O)C(=O)O[C@@H]1N   Ea = 52 ± 1 kcal/mol
  COC#CO.N=COC=O   Ea = 59 ± 1 kcal/mol
  CO[C@H]1C(=O)N[C@@H]1OC=O   Ea = 63 ± 1 kcal/mol

Reactions of C[C@H]1BS[C@H]1F
  CC(BF)C=S   Ea = 30 ± 1 kcal/mol
  B=S.C/C=C\F   Ea = 37 ± 1 kcal/mol
  CC1=[BH-][SH+]C1F   Ea = 62 ± 1 kcal/mol

Reactions of CCC(Cl)CCS
  C/C=C/CCS.Cl   Ea = 55 ± 1 kcal/mol
  CC/C=C\CS.Cl   Ea = 62 ± 1 kcal/mol
  CCCC1CS1.Cl   Ea = 64 ± 1 kcal/mol
  C=CC(Cl)CC.S   Ea = 75 ± 1 kcal/mol
  C=S.CCC(C)Cl   Ea = 88 ± 1 kcal/mol
  ClC1CCCC1.S   Ea = 95 ± 2 kcal/mol

Reactions of CNC(N)=C=C(O)CN
  CNC(=N)/C=C(\O)CN   Ea = 31 ± 1 kcal/mol
  CNC([NH3+])=C=C([O-])CN   Ea = 35 ± 1 kcal/mol
  C/N=C(N)/C=C(/O)CN   Ea = 36 ± 1 kcal/mol
  CN/C(N)=C\C(=O)CN   Ea = 36 ± 1 kcal/mol
  C[NH2+]C([NH-])=C=C(O)CN   Ea = 53 ± 1 kcal/mol

Reactions of CP(N)C(C)(C)C
  C.CC(C)(C)P=N   Ea = 84 ± 1 kcal/mol
  CC(C)C.CP=N   Ea = 85 ± 1 kcal/mol

Reactions of O=C(F)SCP.O=CNC(=S)S
  O=C/N=C(\S)SC(O)(F)SCP   Ea = 22 ± 1 kcal/mol
  OC(F)(O/C=N/C(=S)S)SCP   Ea = 28 ± 1 kcal/mol
  F.O=CNC(=S)SC(=O)SCP   Ea = 52 ± 1 kcal/mol
  O=CN(C(=S)S)C(O)(F)SCP   Ea = 61 ± 1 kcal/mol

Reactions of C[C@]1(Cl)N[C@H]1Cl.OC#CCP
  C[C@]1(Cl)N[C@H]1Cl.O=C=CCP   Ea = 12 ± 1 kcal/mol
  C[C@@]1(Cl)[C@H](Cl)N1[C@H]([C]O)CP   Ea = 55 ± 2 kcal/mol
  C=C(P)[C@@H](O)[C@@]1(Cl)N[C@]1(C)Cl   Ea = 69 ± 2 kcal/mol